Addition: 15 computed examples (gas phase, no zero-point energy; relative to separate molecules; closed-shell steps only)

(barrier, reaction energy; kcal/mol)
CC(=O)CC(=O)O.CC(=O)O → CC(=O)OC(C)(O)CC(=O)O: 9 ± 1, -10 ± 1
C1=CCC=C1.C=CCC=O → C=CCCOC1C=CC=C1: 49 ± 1, 0 ± 1
CCC=O.c1cc[nH]c1 → CCC(=O)C1C=CCN1: 53 ± 1, -1 ± 1
C=[N+](C)[O-].CC(=O)C=O → C=[N+]([O-])CC(O)C(C)=O: 17 ± 1, -23 ± 1
CC(=O)CC(=O)O.F → CC(=O)CC(O)(O)F: 33 ± 1, -4 ± 1
C=CC(=C)OC.CC(C)CC=O → CO/C(C)=C/CC(C=O)C(C)C: 45 ± 2, -20 ± 1
C=CC=C.O=CCc1cccs1 → C/C=C\CC(=O)Cc1cccs1: 41 ± 1, -28 ± 1
C=CC(=C)C.O=CCC(=O)O → C=CC(=C)COC(O)CC=O: 59 ± 1, 14 ± 1
C=CCC(C)=O.CN → C=CCC(C)(O)NC: 29 ± 1, -11 ± 1
C#C/C=C/C=C.N[SiH]1CN1 → C=CCC=C=C[Si]1(N)CN1: 35 ± 1, -30 ± 1
C=CC(C)=O.C=CO → C=COC(C)(O)C=C: 37 ± 1, -7 ± 1
NC(=O)CC=O.S → NC(=O)CC(O)S: 38 ± 1, -12 ± 1
C#CCCC=O.C=P → CPC=C=CCC=O: 16 ± 1, -31 ± 1
CC(=O)O.CC(=O)c1ccc(F)cc1 → CC(=O)OC(C)(O)c1ccc(F)cc1: 11 ± 1, -7 ± 1
O=CCS.c1ccoc1 → O=C(CS)C1C=COC1: 62 ± 1, -11 ± 1